Lowest calculated barriers found (electronic energies, gas phase; relative to separate molecules; products apart, ions in contact; closed-shell steps only; machine-learned potential)

reaction, barrier, reaction energy (kcal/mol)
C=C1CN1CS.CCN(C)SCl -> C=C1CN(CS)S[N+]1(C)CC.[Cl-] | 38.0 ± 0.9 | -14.0 ± 0.8
CC(N)N(N)C(=S)N(N)[SiH3] -> CC(N)/[N+]([NH-])=C(/S)N(N)[SiH3] | 45.4 ± 0.7 | +38.6 ± 0.7
CC(N)N(N)C(=S)N(N)[SiH3] -> CC(N)N(N)C(=S)N[SiH2]N | 66.9 ± 2.1 | -61.0 ± 0.7
CC(N)N(N)C(=S)N(N)[SiH3] -> CC=N.NNC(=S)N(N)[SiH3] | 70.2 ± 0.7 | +13.6 ± 0.7
CC(N)N(N)C(=S)N(N)[SiH3] -> C.N=CN(N)C(=S)N(N)[SiH3] | 89.0 ± 2.1 | +9.8 ± 0.7
CNCCC(C)Cl -> C/C=C/CNC.Cl | 54.7 ± 0.5 | +19.8 ± 0.5
CNCCC(C)Cl -> C/C=C\CNC.Cl | 57.1 ± 0.5 | +21.2 ± 0.5
CNCCC(C)Cl -> C=CCCNC.Cl | 57.9 ± 0.5 | +22.1 ± 0.5
CNCCC(C)Cl -> C=CC(C)Cl.CN | 70.3 ± 0.5 | +19.7 ± 0.5
CNCCC(C)Cl -> CNCC(C)CCl | 72.9 ± 0.5 | +1.2 ± 0.5
C=C(CC)[C@]1(C)C[C@@H](C)C1=C -> C#C[C@H](C)C[C@@H](C)C(=C)CC | 104.0 ± 0.5 | +9.4 ± 0.4
C=NC1=NC(=S)C(C)(C)N1 -> C=NC(=N)/N=C1/SC1(C)C | 41.4 ± 0.7 | +29.7 ± 0.7
C=NC1=NC(=S)C(C)(C)N1 -> [CH]/N=C1\NC(=S)C(C)(C)N1 | 46.1 ± 0.7 | +42.5 ± 0.7
C=NC1=NC(=S)C(C)(C)N1 -> C=[NH+]C1=NC(C)(C)C([S-])=N1 | 54.7 ± 0.7 | +27.1 ± 0.7
C=NC1=NC(=S)C(C)(C)N1 -> C=NC1=NC(C)(C)C(S)=N1 | 92.6 ± 0.8 | +7.2 ± 0.7
CCC(N)(Cl)/C=C(/C)CBr -> CCC(=N)/C=C(/C)CBr.Cl | 19.5 ± 0.7 | +14.1 ± 0.7
CCC(N)(Cl)/C=C(/C)CBr -> CC/C(N)=C\C(C)=C/Br.Cl | 35.6 ± 0.7 | +17.9 ± 0.7
CCC(N)(Cl)/C=C(/C)CBr -> C=C.CC(/C=C(/N)Cl)CBr | 70.4 ± 0.7 | +29.6 ± 0.7
CCC(N)(Cl)/C=C(/C)CBr -> C/C=C(N)/C=C(/C)CBr.Cl | 75.2 ± 0.7 | +14.8 ± 0.7
CCC(N)(Cl)/C=C(/C)CBr -> CC.CC(/C=C(\N)Cl)=C\Br | 80.3 ± 0.7 | +24.3 ± 0.7
CCC(N)(Cl)/C=C(/C)CBr -> C[C@]1(CBr)CC[C@](N)(Cl)C1 | 104.0 ± 0.7 | -17.0 ± 0.7
CN1N2CN12 -> C/N=[N+]1\C[N-]1 | 29.4 ± 2.0 | -5.7 ± 0.4
CN1N2CN12 -> C[N+]1=NC[N-]1 | 35.0 ± 2.0 | -22.8 ± 0.4
CN1N2CN12 -> [CH2-][N+]1=NN1C | 44.4 ± 2.0 | +17.4 ± 0.4
CN1N2CN12 -> C[NH+]1N2[CH-]N21 | 60.5 ± 0.4 | +57.8 ± 0.4
CN1N2CN12 -> C=NN1CN1 | 80.2 ± 0.3 | -22.8 ± 0.3
C=C(C)N(C)C.CPC(O)(F)Cl -> CC(C)=[N+](C)C.CPC(=O)F.[Cl-] | 9.6 ± 0.9 | -23.8 ± 0.8